Calculated reactions, lowest barriers found (electronic energies, gas phase; products apart; from a machine-learned potential)

CC1=C([C@H](O)F)C[C@H](C=O)O1
* CC1=C(C=O)CC(C=O)O1.F, activation energy 35 ± 1 kcal/mol, energy change +5 ± 1 kcal/mol  (loss of hydrogen fluoride)
* CC(=O)[C@@]1([C@H](O)F)C[C@@H]1C=O, activation energy 51 ± 1 kcal/mol, energy change +2 ± 1 kcal/mol  ([1,3] shift of a group)
* C=C1O[C@@H]2C[C@@]1([C@H](O)F)[C@@H]2O, activation energy 56 ± 1 kcal/mol, energy change +18 ± 1 kcal/mol
* C=O.Cc1occc1C(O)F, activation energy 64 ± 1 kcal/mol, energy change +14 ± 1 kcal/mol  (loss of formaldehyde)

* * *

FCNC(=S)Nc1ccc(Cl)cc1
* FCN/C(S)=N\c1ccc(Cl)cc1, activation energy 35 ± 1 kcal/mol, energy change +11 ± 1 kcal/mol  ([1,3] hydrogen shift)
* FC[NH2+]/C([S-])=N/c1ccc(Cl)cc1, activation energy 46 ± 1 kcal/mol, energy change +27 ± 1 kcal/mol  ([1,3] hydrogen shift)

* * *

C=CCNC(N)=S
* C=CCSC(=N)N, activation energy 37 ± 1 kcal/mol, energy change +9 ± 1 kcal/mol  ([3,3] sigmatropic shift)
* C=CC/N=C(\N)S, activation energy 39 ± 1 kcal/mol, energy change +15 ± 1 kcal/mol  ([1,3] hydrogen shift)
* C=CCNC(=N)S, activation energy 40 ± 1 kcal/mol, energy change +13 ± 1 kcal/mol  ([1,3] hydrogen shift)
* C=CC/N=C(/[NH3+])[S-], activation energy 47 ± 1 kcal/mol, energy change +29 ± 1 kcal/mol  ([1,3] hydrogen shift)
* C=CC[NH2+]C(=N)[S-], activation energy 47 ± 1 kcal/mol, energy change +27 ± 1 kcal/mol  ([1,3] hydrogen shift)
* CC1CNC(=N)S1, activation energy 56 ± 1 kcal/mol, energy change -9 ± 1 kcal/mol
* N=C1NCCCS1, activation energy 62 ± 1 kcal/mol, energy change -5 ± 1 kcal/mol
* CC1CN=C(N)S1, activation energy 64 ± 1 kcal/mol, energy change -12 ± 1 kcal/mol
* NC1=NCCCS1, activation energy 69 ± 1 kcal/mol, energy change -8 ± 1 kcal/mol
* CC1CNC(=S)N1, activation energy 71 ± 1 kcal/mol, energy change -16 ± 1 kcal/mol
* C=C.C=NC(N)=S, activation energy 76 ± 2 kcal/mol, energy change +29 ± 1 kcal/mol  (loss of ethylene)